Loss of hydrogen bromide, calculated barrier (gas phase, electronic energies; closed-shell steps only; machine-learned potential, ±0.6 kcal/mol)

(barrier; kcal/mol)
C/C(=C/CF)C(N)(O)Br | Br.C/C(=C/CF)C(N)=O | 6.7
CC1(Br)OCCO1 | Br.C=C1OCCO1 | 25.3
C=C(C)CC(O)Br | Br.C=C(C)CC=O | 30.6
C[C@@H]1CCO[C@H]1Br | Br.CC1=COCC1 | 34.5
CPC(Br)(C=N)OCF | Br.C/P=C(\C=N)OCF | 35.2
C=C(C)CC(O)Br | Br.C=C(C)/C=C/O | 41.2
CNC(C)(Br)SC | Br.C/N=C(\C)SC | 56.1
FC1=NOCCC(Br)C1 | Br.FC1=NOCC=CC1 | 57.8
C/C=C(\C)C/N=C(/F)Br | Br.CC1=C(C)C(F)=NC1 | 65.1
C/C(Br)=C1\SCSNS1 | Br.C=C=C1SCSNS1 | 67.5